Computed reactions and their energies (gas phase, electronic energies; machine-learned potential, ±2 kJ/mol)

# O=C=N[C@@H]1O[C@H]1CF
1. O=C/N=C\C(=O)CF; energy change -1 kJ/mol
2. O=C=NCC(=O)CF; energy change -97 kJ/mol
3. O=C=NC(C=O)CF; energy change -82 kJ/mol
4. O=C=N[C]C(O)CF; energy change 178 kJ/mol
5. C=CO/C=N/C(=O)F; energy change -55 kJ/mol
6. O=C=NC(=O)CCF; energy change -143 kJ/mol
7. O=C=N[C@@H]1OC[C@H]1F; energy change -17 kJ/mol